Calculated barriers (gas phase, no zero-point energy; closed-shell steps only; machine-learned potential)

From COC(=O)C[C@@H](O)[C@@H](O)c1ccc(C(F)(F)F)cc1
→ C=C(O)OC.O=CC(O)c1ccc(C(F)(F)F)cc1: Ea = 211 ± 6 kJ/mol

From CC(C)[C@@H](O)[C@@H](C)O
→ C=CC(O)C(C)C.O: Ea = 295 ± 1 kJ/mol
→ CC(C)=CC(C)O.O: Ea = 298 ± 1 kJ/mol
→ C/C=C(/O)C(C)C.O: Ea = 329 ± 1 kJ/mol
→ C/C(O)=C\C(C)C.O: Ea = 335 ± 1 kJ/mol
→ CC(O)C=O.CCC: Ea = 373 ± 1 kJ/mol
→ CC(C)C=O.CCO: Ea = 403 ± 1 kJ/mol

From C=CC[C@@H](O)[C@H](O)CS(C)(=O)=O
→ C=CCC(O)C1CS(C)(=O)(O)O1: Ea = 226 ± 4 kJ/mol
→ C=CCC(O)C=O.C=S(C)(=O)O: Ea = 240 ± 4 kJ/mol
→ C=CCC(O)C(O)C=S(C)(=O)O: Ea = 271 ± 4 kJ/mol
→ C=CCC(O)C(O)CS(=C)(=O)O: Ea = 282 ± 4 kJ/mol
→ CS(=O)(=O)C[C@@H](O)[C@H]1CCCO1: Ea = 319 ± 4 kJ/mol
→ CS(=O)(=O)C[C@H]1OCCC[C@H]1O: Ea = 382 ± 4 kJ/mol

From OCC(O)CC(F)(F)F
→ O.OC/C=C/C(F)(F)F: Ea = 288 ± 3 kJ/mol
→ O.OC/C=C\C(F)(F)F: Ea = 291 ± 3 kJ/mol
→ O.O/C=C\CC(F)(F)F: Ea = 320 ± 3 kJ/mol
→ O.O/C=C/CC(F)(F)F: Ea = 325 ± 3 kJ/mol
→ C=C(O)CC(F)(F)F.O: Ea = 335 ± 3 kJ/mol
→ CO.O=CCC(F)(F)F: Ea = 365 ± 3 kJ/mol
→ CC(F)(F)F.O=CCO: Ea = 395 ± 3 kJ/mol
→ O=CC(O)CC(F)(F)F.[H][H]: Ea = 414 ± 3 kJ/mol
→ C=O.OCCC(F)(F)F: Ea = 418 ± 3 kJ/mol
→ OCC(CO)C(F)(F)F: Ea = 492 ± 3 kJ/mol

From O=C(O)CCC(O)CO
→ OCC1CCC(O)(O)O1: Ea = 176 ± 2 kJ/mol
→ C=C(O)CCC(=O)O.O: Ea = 317 ± 2 kJ/mol
→ O.O=C(O)C/C=C/CO: Ea = 320 ± 2 kJ/mol
→ CCC(O)CO.O=C=O: Ea = 324 ± 2 kJ/mol
→ OCC(O)CC=C(O)O: Ea = 329 ± 2 kJ/mol
→ O.O=C=CCC(O)CO: Ea = 330 ± 2 kJ/mol
→ C=O.O=C(O)CCCO: Ea = 418 ± 2 kJ/mol

From OCC[C@@H](O)[C@@H](O)CCl
→ C=C(O)C(O)CCO.Cl: Ea = 267 ± 3 kJ/mol
→ C=C[C@@H](O)[C@@H](O)CCl.O: Ea = 306 ± 3 kJ/mol
→ O.OCCC(O)/C=C/Cl: Ea = 317 ± 3 kJ/mol
→ O.OCC/C=C(\O)CCl: Ea = 330 ± 3 kJ/mol
→ O.OCCC(O)/C=C\Cl: Ea = 335 ± 3 kJ/mol
→ CCl.O=CC(O)CCO: Ea = 402 ± 3 kJ/mol
→ OCCCC(O)(O)CCl: Ea = 416 ± 3 kJ/mol